Easiest reactions found, calculated (gas phase, no zero-point energy; reactants and products apart; closed-shell steps only; from a machine-learned potential)

**BCCC(C=C=O)CC**
* BC=C.CC/C=C/C=O, activation energy 56 ± 1 kcal/mol, ΔE 17 ± 1 kcal/mol
* B[C@@H]1C[C@H](CC)C=C1O, activation energy 70 ± 1 kcal/mol, ΔE -10 ± 1 kcal/mol
* BCCC1C=C(O)CC1, activation energy 75 ± 1 kcal/mol, ΔE -13 ± 1 kcal/mol
* BC/C=C\CC.C#CO, activation energy 76 ± 1 kcal/mol, ΔE 53 ± 1 kcal/mol
**C[C@@]1(O)CN[C@@H](F)[C@@]1(C)NN**
* C[C@@]1(NN)C=NC[C@@]1(C)O.F, activation energy 36 ± 1 kcal/mol, ΔE 13 ± 1 kcal/mol
* CC1=CN[C@@H](F)[C@@]1(C)NN.O, activation energy 81 ± 1 kcal/mol, ΔE 9 ± 1 kcal/mol
**c1cc(C2CC2)cc(C2CC2)c1**
* C/C=C/c1cccc(C2CC2)c1, activation energy 64 ± 2 kcal/mol, ΔE -9 ± 1 kcal/mol
**F[C@@H]1O[C@]1(F)Cl.O=BOC(=O)F**
* O=BO[C@@H](F)[C@@](F)(Cl)OC(=O)F, activation energy 26 ± 1 kcal/mol, ΔE -30 ± 1 kcal/mol
* O=BO[C@](F)(Cl)[C@H](F)OC(=O)F, activation energy 31 ± 1 kcal/mol, ΔE -34 ± 1 kcal/mol
* O=BO[C@](F)(Cl)[C@@H](F)OC(=O)F, activation energy 36 ± 1 kcal/mol, ΔE -34 ± 1 kcal/mol
* O=BO[C@@]1(F)O[C@@](F)(Cl)O[C@H]1F, activation energy 66 ± 1 kcal/mol, ΔE -31 ± 1 kcal/mol